Calculated reactions, lowest barriers found (gas phase, no zero-point energy; reactants and products apart; closed-shell steps only)

**C/C(N)=C\C1(N)CO1**

| product | reaction energy (kJ/mol) | barrier (kJ/mol) |
|---|---|---|
| C/C(N)=C\C(=N)CO | -75 ± 2 | 100 ± 2 |

**CSC([SiH3])OCCl**

| product | reaction energy (kJ/mol) | barrier (kJ/mol) |
|---|---|---|
| CSC[SiH2]OCCl | -169 ± 2 | 156 ± 2 |
| C[SH+][CH-][SiH3].O=CCl | 197 ± 2 | 221 ± 2 |
| COC([SiH2]Cl)SC | -145 ± 2 | 244 ± 2 |
| CS[SiH2]COCCl | -84 ± 2 | 254 ± 2 |
| CSCCl.O=C[SiH3] | 67 ± 2 | 307 ± 2 |
| C=[S+][CH-]OCCl.[SiH4] | 272 ± 2 | 338 ± 2 |

**CNC(S)C=O.NC(=C=O)NO**

| product | reaction energy (kJ/mol) | barrier (kJ/mol) |
|---|---|---|
| CN[C@H](S)[C@@H](O)OC(=O)C(=N)N | -388 ± 4 | 93 ± 4 |
| CN[C@H](S)[C@@H](O)NC(=C=O)NO | -66 ± 4 | 126 ± 4 |
| CN/C(S)=C\OC(=O)C(N)NO | -161 ± 4 | 150 ± 4 |
| CNCS.NC(=C=O)NOC=O | -47 ± 4 | 283 ± 4 |

**C=C[C@H](COC)[C@H](F)CP**

| product | reaction energy (kJ/mol) | barrier (kJ/mol) |
|---|---|---|
| C/C=C/COC.F/C=C/P | 113 ± 3 | 256 ± 3 |
| C=CC(C=C)COC.FP | 49 ± 3 | 286 ± 3 |
| COC[C@@H]1[C@H](F)CP[C@H]1C | -88 ± 3 | 298 ± 3 |
| C=CC(=C)C(F)CP.CO | 60 ± 3 | 299 ± 3 |
| COC[C@H]1[C@@H](C)PC[C@H]1F | -89 ± 3 | 305 ± 3 |

**C=C1OC(C)OC1=C**

| product | reaction energy (kJ/mol) | barrier (kJ/mol) |
|---|---|---|
| C=COC(=C)C(C)=O | 32 ± 1 | 274 ± 2 |
| CC1OC2=C(CC2)O1 | 161 ± 1 | 286 ± 1 |
| C=COC(=C)C(=C)O | 75 ± 1 | 296 ± 1 |
| C=C1CC1=O.CC=O | 212 ± 1 | 312 ± 1 |
| C#CC(=C)OC(C)O | 122 ± 1 | 372 ± 2 |

**CC1=C(C=C=O)CC1C(S)S**

| product | reaction energy (kJ/mol) | barrier (kJ/mol) |
|---|---|---|
| C=C(C=C=O)/C(C)=C/C(S)S | -3 ± 3 | 160 ± 3 |
| C=C1/C(=C\C=O)CC1C(S)S | 16 ± 3 | 172 ± 3 |
| C[C@H]1[C@H]2C[C@]1(C=C=O)S[C@@H]2S | -34 ± 3 | 189 ± 9 |
| C[C@H]1[C@H]2C[C@]1(C=C=O)S[C@H]2S | -34 ± 3 | 191 ± 9 |
| CC1=C(C=C=O)CC1C=S.S | 77 ± 3 | 195 ± 3 |
| C=C1[C@H](C(S)S)C[C@]12C=C2O | 189 ± 3 | 300 ± 3 |
| O=C1C=C2C[C@H](C(S)S)[C@H]2C1 | -49 ± 3 | 307 ± 3 |